Calculated relative energies of isomers, kcal/mol (gas phase, electronic energies; best shapes found; machine-learned potential, ±0.5 kcal/mol)

COC(C)C(=O)S  0.0
COC(=S)C(C)O  0.7
COC(C)C(O)=S  3.9
CO/C(C)=C(\O)S  16.4
CO[C@H]1C[C@]1(O)S  31.6

CC1(F)CNC(=S)N1  0.0
CC1(F)CNC(S)=N1  15.6
CC1=NC(F)(S)NC1  21.9
CC1(F)C[NH2+]C([S-])=N1  30.8

CC1CCCCC2=C1OCO2  0.0
COC1=CCCCC(C)C1=O  2.2
CO[C@]12CCCC[C@H](C1)C2=O  5.9
COC1=CCCCC(C)=C1O  8.4
C/C=C/CC/C=C(\C=O)OC  24.9
C=CC/C=C(OC)\C(O)=C\C  28.8

NC(=O)c1ccccc1  0.0
N=C(O)c1ccccc1  11.3
N=C1OC12C=CC=CC2  68.3